[R]C=CC with vinyl alcohol (addition): computed barriers against R (gas phase, electronic energies; relative to separate molecules; closed-shell steps only; lowest routes found)

R = chloromethyl: C/C=C/CCl.C=CO → C=COC(C)CCCl

barrier, reaction energy (kJ/mol)
- chloromethyl  212 ± 2  -72 ± 2
- ethyl  222 ± 1  -67 ± 1
- H  198 ± 1  -78 ± 1
- fluoro  238 ± 2  -64 ± 2
- difluoromethyl  204 ± 3  -74 ± 3